Dissociation, calculated barrier and reaction energy (gas phase, electronic energies; products in contact; closed-shell steps only)

(barrier, reaction energy; kcal/mol)
CNC1(S)C=CN(C)O1>>C/[NH+]=c1\ccn(C)o1.[SH-]  19.0 ± 0.7  +16.2 ± 0.7
C=CSC(N)N>>C=C[S-].NC=[NH2+]  31.3 ± 0.5  +10.3 ± 0.4
C=C1NCNC1(N)Cl>>C=C1NCNC1=[NH2+].[Cl-]  4.5 ± 0.6  -14.7 ± 0.6
C=C[C@](N)(O)[C@](C)(Cl)NC>>C=CC(N)(O)/C(C)=[NH+]\C.[Cl-]  25.9 ± 0.7  +12.3 ± 0.7
CCN[C@](O)(Cl)[C@H](C)Br>>CC/[NH+]=C(\O)C(C)Br.[Cl-]  11.8 ± 0.6  -3.1 ± 0.6
N=C([O-])Cc1ccncc1>>C=C1C=C[N-]C=C1.N=C=O  34.2 ± 0.7  +19.5 ± 0.7
C[C@](N)(SS)[C@H](S)CS>>CC(=[NH2+])C(S)CS.[S-]S  35.8 ± 0.6  +33.8 ± 0.6
CC(=O)NCN(C=O)C[Si](C)(C)C>>C=[NH+]C(C)=O.C[Si](C)(C)C/N=C\[O-]  83.6 ± 3.0  +81.9 ± 2.4